Computed reactions and their energies (gas phase, no zero-point energy; products apart; machine-learned potential, ±0.6 kcal/mol)

C[C:3](OB(N)O)([O:2]C(N)=[CH2:1])[OH:4] → C[C:3](OB(N)O)=[O:4].NC([CH3:1])=[O:2] (fragmentation): broken O2–C3, O4–H5; formed C1–H5; reaction energy -25 kcal/mol

C=C(N)[O:1][C:2](C)(OB(N)O)[OH:3] → C=C(N)[OH:1].C[C:2](OB(N)O)=[O:3] (fragmentation): broken O1–C2, O3–H4; formed O1–H4; reaction energy -1 kcal/mol

C=C(N)O[C:1](C)([OH:2])[O:3][B:4](N)O → C=C(N)O[C:1](C)=[O:3].N[B:4](O)[OH:2] (fragmentation): broken C1–O2, O3–B4; formed O2–B4; reaction energy 2 kcal/mol

C=[C:1](N)[O:2][C:3](C)(O)[O:4]B(N)O → C=[C:1](N)[O:4]B(N)O.C[C:3](O)=[O:2] (loss of acetic acid): broken C1–O2, C3–O4; formed C1–O4; reaction energy -2 kcal/mol

---

CC(CN=[NH:3])[C:1](C)=[O:2] → C[C@H]1CN=[N:3][C@@:1]1(C)[OH:2] (rearrangement): broken N3–H4; formed C1–N3, O2–H4; reaction energy -8 kcal/mol

CC(=O)[CH:1](C)C[N:2]=N → C/C([O-])=[C:1](\C)C[NH+:2]=N ([1,3] hydrogen shift): broken C1–H3; formed N2–H3; reaction energy 34 kcal/mol

CC(C[N:3]=[NH:4])C([CH3:1])=[O:2] → CC1C[NH:3][NH:4][O:2]C1=[CH2:1] (rearrangement): broken C1–H5; formed O2–N4, N3–H5; reaction energy 39 kcal/mol

CC([C:1](C)=[O:2])[CH2:3]N=[NH:4] → C[C@@H]([C@@H:1](C)[OH:2])[CH:3]=[N+]=[N-:4] (rearrangement): broken C3–H5, N4–H6; formed C1–H6, O2–H5; reaction energy 10 kcal/mol

CC(CN=[NH:3])[C:1](C)=[O:2] → C[C@@H]1CN=[N:3][C@@:1]1(C)[OH:2] (rearrangement): broken N3–H4; formed C1–N3, O2–H4; reaction energy -8 kcal/mol

CC([C:1](C)=[O:2])[CH2:3]N=N → C[C@H]1[C@@:1](C)([OH:2])[C@@H:3]1N=N (rearrangement): broken C3–H4; formed C1–C3, O2–H4; reaction energy 20 kcal/mol